Lowest calculated barriers found (electronic energies, gas phase; reactants and products apart)

# CC(C)SC=O.OCCl

| product | barrier (kcal/mol) | reaction energy (kcal/mol) | kind |
|---|---|---|---|
| CC(C)S.O=COCCl | 44.6 ± 0.7 | -1.3 ± 0.6 |  |
| CC(C)SC(Cl)OCO | 46.9 ± 0.6 | -1.2 ± 0.6 |  |
| CC(C)S.O=CC(O)Cl | 72.7 ± 0.6 | +5.7 ± 0.6 |  |

* * *

# C=C(C)C1(Cl)CON1

| product | barrier (kcal/mol) | reaction energy (kcal/mol) | kind |
|---|---|---|---|
| C=C(C)C1=NOC1.Cl | 28.3 ± 0.6 | +2.0 ± 0.6 | loss of hydrogen chloride |
| C=C(C)C1=CON1.Cl | 32.4 ± 0.6 | +15.3 ± 0.6 | loss of hydrogen chloride |

* * *

# C#CC1N=CCCN1

| product | barrier (kcal/mol) | reaction energy (kcal/mol) | kind |
|---|---|---|---|
| C#C/C=N/C=C.C=N | 51.4 ± 0.6 | +34.2 ± 0.6 | retro-[4+2] cycloaddition |
| C=C1C2NCC=CN12 | 54.0 ± 0.6 | +7.8 ± 0.6 |  |
| C#C/C=N/C=C\CN | 62.0 ± 0.6 | +10.9 ± 0.6 |  |

* * *

# O=C[Si]1(O)C/C1=C/[SiH3]

| product | barrier (kcal/mol) | reaction energy (kcal/mol) | kind |
|---|---|---|---|
| C=C1[C@H]([SiH3])[Si@@]1(O)C=O | 22.8 ± 0.6 | -4.0 ± 0.6 | [1,3] shift of a group |
| C=C(C=[SiH2])[SiH](O)C=O | 31.2 ± 0.6 | -2.1 ± 0.6 |  |
| C=C(C[SiH3])[Si](O)=C=O | 42.3 ± 2.1 | -10.9 ± 0.6 |  |
| O[C@H]1[C@]2(C=[SiH2])C[Si@]12O | 53.3 ± 0.6 | +41.3 ± 0.6 |  |
| O[Si]12CO[SiH2]C=C1C2 | 55.1 ± 0.6 | -30.6 ± 0.6 |  |